Calculated reaction path (gas phase, electronic energies; ±0.6 kcal/mol)

COC(=O)C1C=CCC1.[OH-] → COC(=O)C1C=C[CH-]C1.O (hydrogen transfer between molecules)

Reactant (Å):
C 2.318 0.756 0.287
C 1.875 0.134 -0.806
C 0.404 0.374 -1.017
C 0.067 1.493 -0.006
C 1.221 1.485 1.010
C -0.407 -0.896 -0.853
O 0.047 -2.015 -0.882
O -1.723 -0.621 -0.894
C -2.541 -1.664 -0.360
H 3.330 0.676 0.665
H 2.456 -0.528 -1.432
H 0.191 0.704 -2.041
H -0.877 1.290 0.490
H 0.027 2.449 -0.533
H 0.887 0.895 1.870
H 1.514 2.489 1.329
H -2.246 -1.772 0.688
H -2.404 -2.588 -0.920
H -3.566 -1.312 -0.456
O -0.781 -0.630 1.805
H -0.330 -1.338 2.274

Transition state (Å), 7.8 kcal/mol above it:
C 2.153 0.716 0.214
C 1.852 0.195 -0.997
C 0.375 0.397 -1.247
C 0.049 1.572 -0.298
C 1.004 1.337 0.876
C -0.402 -0.864 -0.897
O 0.052 -1.981 -0.861
O -1.710 -0.608 -0.692
C -2.414 -1.672 -0.057
H 3.127 0.608 0.680
H 2.476 -0.461 -1.586
H 0.117 0.629 -2.285
H -1.003 1.589 -0.017
H 0.287 2.502 -0.834
H 0.320 0.412 1.661
H 1.230 2.225 1.469
H -1.985 -1.815 0.935
H -2.349 -2.587 -0.643
H -3.445 -1.339 0.016
O -0.441 -0.405 2.227
H 0.174 -1.071 2.549

Product (Å), at +1.8 kcal/mol:
C 2.147 0.842 0.246
C 1.880 0.284 -0.990
C 0.392 0.435 -1.205
C 0.061 1.665 -0.324
C 1.042 1.510 0.825
C -0.384 -0.786 -0.729
O 0.060 -1.872 -0.435
O -1.724 -0.554 -0.714
C -2.492 -1.629 -0.186
H 3.110 0.748 0.739
H 2.458 -0.502 -1.453
H 0.073 0.591 -2.239
H -0.994 1.708 -0.055
H 0.301 2.555 -0.936
H 0.299 0.007 2.033
H 1.192 2.330 1.522
H -2.169 -1.857 0.828
H -2.390 -2.521 -0.803
H -3.523 -1.285 -0.186
O -0.070 -0.809 2.455
H 0.196 -1.481 1.822

Bond lengths, start to saddle to product (Å; atoms in order): C5–H15 1.10, 1.39, 2.07; H15–O20 2.26, 1.25, 0.99


C=C(CCC)C(F)(F)NCC → C=C(CCC)/C(F)=N/CC.F (loss of hydrogen fluoride)

Reactant (Å):
C -0.980 0.400 -1.476
C 0.007 -0.190 -0.804
C 1.443 -0.265 -1.253
C 1.792 0.547 -2.495
C 1.850 2.048 -2.236
C -0.298 -0.955 0.465
F 0.769 -0.783 1.344
F -0.260 -2.297 0.201
N -1.524 -0.643 1.058
C -1.833 -1.294 2.334
C -1.368 -0.514 3.555
H -2.001 0.347 -1.132
H -0.790 0.927 -2.399
H 1.672 -1.320 -1.422
H 2.085 0.047 -0.428
H 1.089 0.325 -3.299
H 2.769 0.215 -2.847
H 2.600 2.272 -1.477
H 2.116 2.593 -3.140
H 0.897 2.435 -1.879
H -1.651 0.357 1.095
H -1.382 -2.283 2.314
H -2.911 -1.438 2.376
H -1.816 0.481 3.566
H -1.673 -1.024 4.468
H -0.287 -0.404 3.561

Transition state (Å), 39.4 kcal/mol above it:
C -1.138 -0.093 -1.817
C -0.135 -0.466 -1.016
C 1.331 -0.482 -1.363
C 1.739 0.600 -2.358
C 1.641 2.001 -1.769
C -0.495 -0.991 0.296
F 0.296 1.013 0.960
F 0.110 -2.097 0.652
N -1.466 -0.573 1.038
C -1.783 -1.155 2.341
C -0.918 -0.551 3.434
H -2.166 -0.166 -1.494
H -0.946 0.294 -2.806
H 1.584 -1.470 -1.757
H 1.886 -0.339 -0.437
H 1.138 0.522 -3.267
H 2.767 0.400 -2.664
H 2.313 2.101 -0.917
H 1.904 2.752 -2.512
H 0.642 2.205 -1.390
H -1.394 0.462 0.989
H -1.651 -2.231 2.273
H -2.838 -0.958 2.521
H -1.041 0.528 3.468
H -1.204 -0.975 4.396
H 0.133 -0.750 3.248

Product (Å), at -1.3 kcal/mol:
C -0.944 0.415 -1.614
C -0.062 -0.316 -0.927
C 1.358 -0.603 -1.350
C 1.911 0.310 -2.437
C 2.121 1.744 -1.968
C -0.493 -0.929 0.343
F -2.779 1.703 0.881
F 0.200 -2.051 0.638
N -1.386 -0.504 1.118
C -1.697 -1.230 2.348
C -0.870 -0.675 3.498
H -1.954 0.553 -1.261
H -0.666 0.898 -2.539
H 1.413 -1.645 -1.673
H 2.003 -0.536 -0.469
H 1.261 0.286 -3.313
H 2.867 -0.103 -2.763
H 2.802 1.769 -1.116
H 2.553 2.355 -2.758
H 1.187 2.209 -1.657
H -2.239 0.922 0.938
H -1.521 -2.298 2.229
H -2.756 -1.076 2.543
H -1.032 0.396 3.599
H -1.153 -1.158 4.432
H 0.191 -0.851 3.326

Changing bonds at start, saddle and product (Å; atoms numbered as listed): C6–F7 1.39, 2.25, 3.53; N9–H21 1.01, 1.04, 1.67; F7–H21 2.69, 1.78, 0.95